Lowest calculated barriers found (electronic energies, gas phase; relative to separate molecules; ±0.8 kcal/mol)

**FC(CS)CS.OC1C=CC=N1**
1. O[C@H]1NC=C[C@@H]1SC[C@H](F)CS; Ea = 37.2 kcal/mol, energy change -19.9 kcal/mol  (addition)
2. O[C@H]1N=CC[C@H]1SC[C@H](F)CS; Ea = 48.7 kcal/mol, energy change -21.5 kcal/mol  (addition)